Calculated reactions, lowest barriers found (gas phase, electronic energies; reactants and products apart; closed-shell steps only)

CC(C)C(=N)C1=COCO1
* C[C@H]1C[C@]1(N)C1=COCO1, barrier 67.6 ± 2.1 kcal/mol, energy change 15.8 ± 0.7 kcal/mol

* * *

C1CCSC1.CC(=N)C1=CC1
* C/C(N)=C1\C[C@H]1[C@@H]1CCSC1, barrier 50.3 ± 0.8 kcal/mol, energy change -36.9 ± 0.8 kcal/mol  (addition)
* C/C(N)=C1/C[C@H]1[C@@H]1CCCS1, barrier 67.5 ± 0.8 kcal/mol, energy change -37.9 ± 0.8 kcal/mol  (addition)

* * *

CC[C@]1(C)N=NCC[C@H]1C
* C/C=C(\C)C(C)CCN=N, barrier 57.1 ± 0.7 kcal/mol, energy change 14.8 ± 0.7 kcal/mol
* C=C.CC1=NNCCC1C, barrier 58.6 ± 0.7 kcal/mol, energy change 16.2 ± 0.7 kcal/mol  (loss of ethylene)
* C.CCC1=NN=CCC1C, barrier 75.7 ± 0.7 kcal/mol, energy change 8.0 ± 0.7 kcal/mol  (loss of methane)